Lowest calculated barriers found (gas phase, electronic energies; products apart, ions in contact; closed-shell steps only)

From C/C=C1\NNCC(C)N1

| product | barrier (kcal/mol) | reaction energy (kcal/mol) | kind |
|---|---|---|---|
| C=CCNNC(=N)CC | 61 ± 1 | 3 ± 1 |  |
| C=CCNN/C(N)=C\C | 76 ± 1 | 16 ± 1 |  |
| C.C/C=C1/N=CCNN1 | 86 ± 2 | 14 ± 1 | loss of methane |


From CS(=O)CC([O-])(F)N=[N+]=[N-]

| product | barrier (kcal/mol) | reaction energy (kcal/mol) | kind |
|---|---|---|---|
| CS(=O)C([O-])(CF)N=[N+]=[N-] | 36 ± 1 | 14 ± 1 |  |
| CS(=O)C/N=C(/[O-])F.N#N | 47 ± 1 | -59 ± 1 | loss of nitrogen |


From C#C[Si@](C)(F)[C@@]1(Br)CO1

| product | barrier (kcal/mol) | reaction energy (kcal/mol) | kind |
|---|---|---|---|
| C#C[Si](C)(F)C(=O)CBr | 39 ± 1 | -18 ± 1 |  |
| C[Si](F)=C=CCC(=O)Br | 47 ± 1 | 2 ± 1 |  |
| C[Si](F)(Br)C1=CC1.[C-]#[O+] | 47 ± 1 | -31 ± 1 | loss of carbon monoxide |
| C#C[Si@](C)(F)[C@H](Br)C=O | 55 ± 2 | -23 ± 1 |  |


From C=C[C@H]1C[C@@]1(C)C=N

| product | barrier (kcal/mol) | reaction energy (kcal/mol) | kind |
|---|---|---|---|
| CC1=CNCC=CC1 | 22 ± 1 | -12 ± 1 | [3,3] sigmatropic shift |
| C=C=CC/C(C)=C\N | 65 ± 2 | 8 ± 1 |  |


From BrC=C=C1CN1

| product | barrier (kcal/mol) | reaction energy (kcal/mol) | kind |
|---|---|---|---|
| Br.C#CC1=NC1 | 36 ± 1 | 15 ± 1 | loss of hydrogen bromide |
| C#CC1(Br)CN1 | 44 ± 1 | -7 ± 1 | [1,3] shift of a group |
| Br/C=C1/C2CN12 | 65 ± 1 | 1 ± 1 |  |
| BrC1C#CCN1 | 70 ± 1 | 30 ± 1 | [1,3] shift of a group |
| N=CC#CCBr | 103 ± 1 | -26 ± 1 |  |


From C=C(Cl)C/C=C/CC

| product | barrier (kcal/mol) | reaction energy (kcal/mol) | kind |
|---|---|---|---|
| CC[C@H]1C[C@]2(Cl)C[C@H]12 | 63 ± 2 | 12 ± 1 |  |
| C/C=C\[C@H]1C[C@@]1(C)Cl | 65 ± 1 | 5 ± 1 |  |
| C#CC/C=C/CC.Cl | 71 ± 1 | 32 ± 1 | loss of hydrogen chloride |
| C#CCl.C=CCCC | 81 ± 1 | 49 ± 1 |  |
| CCC1C=C(Cl)CC1 | 102 ± 1 | -17 ± 1 |  |


From CCC1(C)NCCCN1

| product | barrier (kcal/mol) | reaction energy (kcal/mol) | kind |
|---|---|---|---|
| CC/C(C)=N\CCCN | 61 ± 1 | 9 ± 1 |  |
| C.CCC1=NCCCN1 | 77 ± 1 | 4 ± 1 | loss of methane |
| C/C=C(\C)NCCCN | 77 ± 1 | 14 ± 1 |  |
| CC.CC1=NCCCN1 | 82 ± 1 | 6 ± 1 | loss of ethane |
| C=C1NCCCN1.CC | 84 ± 1 | 18 ± 1 | loss of ethane |
| C=NC(C)(CC)NCC | 111 ± 1 | 16 ± 1 |  |


From C[C@H]1NC[C@@H](S)[C@@]1(C)P

| product | barrier (kcal/mol) | reaction energy (kcal/mol) | kind |
|---|---|---|---|
| CN[C@H](C)[C@](C)(P)C=S | 71 ± 1 | 18 ± 1 |  |
| C[C@@H](NCC=S)[C@H](C)P | 76 ± 1 | 19 ± 1 |  |


From NC1CC(=O)NO1

| product | barrier (kcal/mol) | reaction energy (kcal/mol) | kind |
|---|---|---|---|
| N=CCC(=O)NO | 46 ± 1 | 6 ± 1 |  |
| NC1CC(O)=NO1 | 56 ± 1 | 4 ± 1 | [1,3] hydrogen shift |
| C=C(O)NOC=N | 78 ± 1 | 26 ± 1 |  |
| NC1C=C(O)NO1 | 80 ± 1 | 22 ± 1 | [1,3] hydrogen shift |
| N[C]CC(=O)[NH2+][O-] | 81 ± 1 | 70 ± 1 |  |


From CC/C=C(/S)OC

| product | barrier (kcal/mol) | reaction energy (kcal/mol) | kind |
|---|---|---|---|
| CCC=C=S.CO | 39 ± 1 | 18 ± 1 | loss of methanol |
| CCCC(=S)OC | 44 ± 1 | -18 ± 1 | [1,3] hydrogen shift |
| CCC(C)C(=O)S | 71 ± 1 | -31 ± 1 | [1,3] shift of a group |


From CC(Cl)=C=C=CO

| product | barrier (kcal/mol) | reaction energy (kcal/mol) | kind |
|---|---|---|---|
| CC(Cl)=C=CC=O | 49 ± 1 | -17 ± 1 | [1,3] hydrogen shift |
| CC(Cl)C#CC=O | 52 ± 1 | -11 ± 1 | [1,5] hydrogen shift |
| C=C(Cl)C#CCO | 63 ± 1 | -1 ± 1 | [1,5] hydrogen shift |


From C/N=C(\Cl)OC#CNC

| product | barrier (kcal/mol) | reaction energy (kcal/mol) | kind |
|---|---|---|---|
| C/N=C\[C]O/C(Cl)=N/C | 73 ± 1 | 19 ± 1 | [1,2] hydrogen shift |